Computed barriers and reaction energies (gas phase, electronic energies; reactants and products apart; closed-shell steps only; from a machine-learned potential)

reactant: Br[C:3]1=N[CH2:4]NC1.N[C:1]1=[N:2]CC1F
product: N[C@:1]1([C@@:3]2(Br)CN[CH:4]=N2)[C@@H](F)C[NH:2]1
bonds: broken C4–H5; formed C1–C3, N2–H5
barrier: 40.1 ± 0.8 kcal/mol
reaction energy: -26.1 ± 0.8 kcal/mol

reactant: C=C(ON)C(=[S:1])[NH:2]C
product: C=C(ON)/C([SH:1])=[N:2]\C
bonds: broken N2–H3; formed S1–H3
barrier: 43.3 ± 0.6 kcal/mol
reaction energy: 17.1 ± 0.6 kcal/mol

reactant: C[NH:4]C([C:2](ON)=[CH2:1])=[S:3]
product: C/[N:4]=C1/[C:2](ON)([CH3:1])[S:3]1
bonds: broken N4–H5; formed C1–H5, C2–S3
barrier: 50.4 ± 0.6 kcal/mol
reaction energy: 16.0 ± 0.6 kcal/mol

reactant: C[Si](C)(C)[C:3]#C[S:2][CH3:1]
product: C[Si](C)(C)[C:3](=C=[S:2])[CH3:1]
bonds: broken C1–S2; formed C1–C3
barrier: 62.6 ± 2.1 kcal/mol
reaction energy: -12.1 ± 0.6 kcal/mol

reactant: C[Si](C)(C)C#[C:3][S:2][CH3:1]
product: C[Si](C)(C)C#[CH:3].[CH2:1]=[S:2]
bonds: broken C1–H4, S2–C3; formed C3–H4
barrier: 82.2 ± 2.1 kcal/mol
reaction energy: 29.6 ± 0.6 kcal/mol

reactant: CSC#[C:1][Si:2](C)(C)[CH3:3]
product: CSC#[CH:1].C[Si:2](C)=[CH2:3]
bonds: broken C1–Si2, C3–H4; formed C1–H4
barrier: 91.0 ± 0.6 kcal/mol
reaction energy: 65.7 ± 0.6 kcal/mol

reactant: C[Si](C)(C)[C:3]#[C:2]S[CH3:1]
product: C[Si](C)(C)/[CH:3]=[C:2]1\S[CH2:1]1
bonds: broken C1–H4; formed C1–C2, C3–H4
barrier: 96.7 ± 0.6 kcal/mol
reaction energy: -0.6 ± 0.6 kcal/mol

reactant: CC(CCC([CH3:3])=[S:4])[CH:2]=[CH2:1]
product: CC1CCC(=[CH2:3])[S:4][CH2:1][CH2:2]1
bonds: broken C3–H5; formed C1–S4, C2–H5
barrier: 36.7 ± 0.6 kcal/mol
reaction energy: -13.1 ± 0.6 kcal/mol

reactant: C=CC(C)CCC([CH3:1])=[S:2]
product: C=CC(C)CCC(=[CH2:1])[SH:2]
bonds: broken C1–H3; formed S2–H3
barrier: 60.4 ± 0.7 kcal/mol
reaction energy: 5.4 ± 0.6 kcal/mol

reactant: C=C1SC[NH:1]C1(C)C#C[OH:2]
product: C=C1SC[NH2+:1]C1(C)C#C[O-:2]
bonds: broken O2–H3; formed N1–H3
barrier: 37.8 ± 0.7 kcal/mol
reaction energy: 10.8 ± 0.7 kcal/mol

reactant: CC1([C:3]#C[OH:4])NCS[C:2]1=[CH2:1]
product: C[C@]12NCS[C@@:2]1([CH3:1])[C:3]2=C=[O:4]
bonds: broken O4–H5; formed C1–H5, C2–C3
barrier: 41.1 ± 0.7 kcal/mol
reaction energy: -19.1 ± 0.7 kcal/mol

reactant: C=C1C(C)(C#CO)[NH:3][CH2:2][S:1]1
product: C=C(C(C)(C#CO)[N:3]=[CH2:2])[SH:1]
bonds: broken S1–C2, N3–H4; formed S1–H4
barrier: 46.6 ± 0.7 kcal/mol
reaction energy: 16.4 ± 0.7 kcal/mol

reactant: C[C:3]1(C#[C:4]O)NCS[C:2]1=[CH2:1]
product: C[C:3](=C=[CH:4]O)NCS[C:2]#[CH:1]
bonds: broken C1–H5, C2–C3; formed C4–H5
barrier: 59.0 ± 0.7 kcal/mol
reaction energy: 23.5 ± 0.7 kcal/mol

reactant: CC1(C#CO)C(=[CH2:1])[S:2][CH2:3][NH:4]1
product: CC(C#CO)(C([CH3:1])=[S:2])[N:4]=[CH2:3]
bonds: broken S2–C3, N4–H5; formed C1–H5
barrier: 59.4 ± 0.7 kcal/mol
reaction energy: 13.8 ± 0.7 kcal/mol

reactant: C=C1SCNC1(C)[C:1]#C[OH:2]
product: C=C1SCNC1(C)[CH:1]=C=[O:2]
bonds: broken O2–H3; formed C1–H3
barrier: 61.1 ± 0.7 kcal/mol
reaction energy: -33.0 ± 0.7 kcal/mol

reactant: CC[O:1][N:2](C)C#[C:3]OC(C)=O
product: CC[O:1][C:3](=C=[N:2]C)OC(C)=O
bonds: broken O1–N2; formed O1–C3
barrier: 46.2 ± 0.8 kcal/mol
reaction energy: -51.6 ± 0.8 kcal/mol

reactant: CCON(C)[C:1]#C[O:2][C:3](C)=[O:4]
product: CCON(C)[C:1](=C=[O:2])[O:4][C:3]C
bonds: broken O2–C3; formed C1–O4
barrier: 59.1 ± 0.8 kcal/mol
reaction energy: 41.8 ± 0.8 kcal/mol

reactant: C[C:1]1=C([O:2][N:3]=O)C1
product: C[C:1]1([N:3]=O)CC1=[O:2]
bonds: broken O2–N3; formed C1–N3
barrier: 13.4 ± 0.5 kcal/mol
reaction energy: -30.3 ± 0.5 kcal/mol

reactant: CC1(O)CCOC([OH:1])=[N:2]1
product: CC1(O)CCOC(=[O:1])[NH:2]1
bonds: broken O1–H3; formed N2–H3
barrier: 38.7 ± 0.6 kcal/mol
reaction energy: -11.5 ± 0.6 kcal/mol

reactant: C[C:1]1(O)N=C(O)[O:4][CH2:3][CH2:2]1
product: C/[C:1](O)=N/C(O)=[O:4].[CH2:2]=[CH2:3]
bonds: broken C1–C2, C3–O4
barrier: 43.8 ± 0.6 kcal/mol
reaction energy: 8.3 ± 0.6 kcal/mol

reactant: C[C:1]1([OH:2])CCOC(O)=[N:3]1
product: C[C:1](CCOC(O)=[NH:3])=[O:2]
bonds: broken C1–N3, O2–H4; formed N3–H4
barrier: 46.9 ± 0.6 kcal/mol
reaction energy: 8.4 ± 0.6 kcal/mol

reactant: CC1(O)CC[O:1][C:2]([OH:3])=N1
product: CC(O)(CC[OH:1])N=[C:2]=[O:3]
bonds: broken O1–C2, O3–H4; formed O1–H4
barrier: 51.1 ± 0.6 kcal/mol
reaction energy: 1.5 ± 0.6 kcal/mol

reactant: CC1(O)N=C(O)[O:3][CH2:2][CH2:1]1
product: CC(O)(N=C(O)[OH:3])[CH:1]=[CH2:2]
bonds: broken C1–H4, C2–O3; formed O3–H4
barrier: 78.0 ± 0.7 kcal/mol
reaction energy: 13.6 ± 0.6 kcal/mol

reactant: OC1=N[C:2]([CH3:1])([OH:3])CCO1
product: OC1=N[C:2](=[O:3])CCO1.[CH4:1]
bonds: broken C1–C2, O3–H4; formed C1–H4
barrier: 89.9 ± 0.6 kcal/mol
reaction energy: 6.2 ± 0.6 kcal/mol